Easiest reactions found, calculated (electronic energies, gas phase; relative to separate molecules; from a machine-learned potential, ±3 kJ/mol)

CC/C(N)=C/N.FC1=NC1Cl

| product | barrier (kJ/mol) | reaction energy (kJ/mol) |
|---|---|---|
| CC[C@](N)(C=N)N1[C@H](F)[C@H]1Cl | 131 | -132 |
| CC[C@H](N)[C@@H](N)N1C(F)=C1Cl | 205 | 105 |